Calculated start, saddle point and product (gas phase, electronic energies; ±0.7 kcal/mol)

CCOC(C=O)N(CC)CCl → CC/N=C/Cl.CCOCC=O

Start (Å)
C 2.346 1.706 -1.645
C 1.083 0.970 -1.272
O 0.741 1.345 0.052
C -0.396 0.705 0.559
C -0.656 1.379 1.901
O -1.544 1.022 2.636
N -0.280 -0.741 0.632
C -1.476 -1.465 0.186
C -1.647 -1.434 -1.322
C 0.249 -1.286 1.854
Cl 1.921 -0.724 2.155
H 3.136 1.465 -0.936
H 2.670 1.412 -2.642
H 2.187 2.783 -1.631
H 0.260 1.229 -1.949
H 1.231 -0.110 -1.317
H -1.264 0.920 -0.079
H 0.024 2.209 2.149
H -2.378 -1.091 0.684
H -1.356 -2.502 0.501
H -1.819 -0.428 -1.698
H -0.760 -1.834 -1.811
H -2.506 -2.041 -1.604
H -0.312 -1.022 2.752
H 0.298 -2.365 1.753

Saddle point (Å), 65.6 kcal/mol above the start
C 2.520 2.935 -0.219
C 1.142 2.334 -0.170
O 0.891 1.925 1.188
C -0.277 1.314 1.377
C -0.560 0.785 2.683
O -1.637 0.279 2.967
N -0.317 -1.492 -1.113
C -1.687 -1.956 -1.024
C -1.840 -3.220 -1.862
C 0.266 -1.334 0.120
Cl 2.040 -1.154 0.048
H 3.260 2.199 0.086
H 2.744 3.252 -1.237
H 2.587 3.800 0.438
H 0.373 3.053 -0.457
H 1.070 1.455 -0.811
H -1.075 1.454 0.655
H 0.269 0.838 3.405
H -2.329 -1.172 -1.434
H -2.008 -2.140 0.008
H -1.547 -3.023 -2.891
H -1.204 -4.013 -1.472
H -2.872 -3.563 -1.844
H -0.093 -0.354 0.601
H 0.036 -2.105 0.863

Product (Å), 7.2 kcal/mol from the start
C 2.667 3.346 -0.602
C 1.346 2.623 -0.663
O 1.055 2.117 0.626
C -0.131 1.367 0.639
C -0.292 0.772 2.011
O -1.201 0.033 2.303
N -0.514 -1.951 -0.266
C -1.890 -2.435 -0.203
C -2.184 -3.311 -1.406
C 0.209 -2.207 0.723
Cl 1.850 -1.649 0.791
H 3.463 2.659 -0.322
H 2.906 3.776 -1.574
H 2.627 4.149 0.131
H 0.544 3.300 -0.982
H 1.387 1.794 -1.380
H -1.008 1.987 0.420
H 0.490 1.050 2.737
H -2.531 -1.554 -0.213
H -2.084 -2.973 0.730
H -2.004 -2.762 -2.328
H -1.544 -4.192 -1.406
H -3.222 -3.640 -1.390
H -0.105 0.548 -0.090
H -0.084 -2.748 1.621

Bond lengths, start to saddle to product (Å; atoms in order): C4–N7 1.45, 3.75, 3.46; C10–H24 1.09, 1.15, 2.89; C4–H24 2.79, 1.85, 1.10


C=C1[SH+][BH2-]C(CC)C1=N → BSC(=C)C(=N)CCC

Start (Å)
B 1.289 -1.417 -0.058
C 0.350 -0.218 0.501
C 1.113 0.816 1.321
C 0.216 1.685 2.193
C -0.342 0.346 -0.702
N -0.396 1.590 -0.983
C -0.867 -0.730 -1.604
C -1.798 -0.610 -2.550
S -0.047 -2.290 -1.300
H 2.134 -1.075 -0.844
H 1.615 -2.272 0.716
H -0.427 -0.677 1.133
H 1.681 1.446 0.634
H 1.837 0.295 1.949
H 0.801 2.394 2.778
H -0.487 2.248 1.582
H -0.352 1.067 2.892
H -0.817 1.740 -1.899
H -2.290 0.342 -2.708
H -2.093 -1.442 -3.170
H -0.909 -2.744 -0.376

Saddle point (Å), 32.8 kcal/mol above the start
B 1.294 -1.447 -0.156
C 0.131 -0.311 0.543
C 0.963 0.630 1.410
C 0.100 1.550 2.265
C -0.449 0.269 -0.721
N -0.530 1.526 -0.906
C -0.801 -0.787 -1.738
C -1.594 -0.576 -2.792
S -0.075 -2.362 -1.365
H 1.978 -0.748 -0.829
H 1.760 -2.243 0.596
H -0.702 -0.693 1.159
H 1.597 1.215 0.745
H 1.617 0.035 2.047
H 0.726 2.217 2.858
H -0.550 2.155 1.639
H -0.516 0.971 2.955
H -0.856 1.729 -1.851
H -2.062 0.388 -2.944
H -1.803 -1.354 -3.509
H -0.021 -1.672 0.102

Product (Å), -13.4 kcal/mol from the start
B 2.018 -2.256 -1.248
C 0.187 -0.207 0.915
C 0.251 0.977 1.871
C -1.049 1.767 1.917
C 0.125 0.184 -0.540
N 0.479 1.351 -0.913
C -0.388 -0.835 -1.500
C -1.401 -0.564 -2.329
S 0.288 -2.479 -1.487
H 2.483 -1.176 -1.097
H 2.659 -3.255 -1.244
H -0.677 -0.839 1.143
H 1.068 1.632 1.569
H 0.487 0.599 2.866
H -0.986 2.581 2.638
H -1.272 2.199 0.943
H -1.883 1.127 2.209
H 0.410 1.429 -1.926
H -1.871 0.409 -2.310
H -1.780 -1.305 -3.019
H 1.063 -0.845 1.048

Bond lengths, start to saddle to product (Å; atoms in order): B1–C2 1.62, 1.77, 3.50; S9–H21 1.34, 1.62, 3.11; C2–H21 2.95, 1.44, 1.09


CCC#CC/C(O)=C\O → CC/C=C1\CC1(O)C=O

Start (Å)
C 0.017 -1.906 2.415
C 0.517 -0.467 2.542
C 0.676 0.180 1.238
C 0.794 0.680 0.146
C 0.957 1.301 -1.170
C -0.106 0.981 -2.179
O 0.264 1.517 -3.398
C -1.249 0.306 -2.026
O -1.750 -0.263 -0.892
H -0.951 -1.937 1.919
H 0.714 -2.504 1.832
H -0.087 -2.358 3.400
H -0.177 0.119 3.146
H 1.476 -0.449 3.061
H 1.007 2.387 -1.056
H 1.917 0.997 -1.594
H -0.436 1.354 -4.036
H -1.909 0.164 -2.872
H -1.108 -0.140 -0.181

Saddle point (Å), 41.9 kcal/mol above the start
C -0.039 -2.195 1.870
C 0.308 -0.732 2.131
C 0.223 0.084 0.884
C 0.991 0.784 0.142
C 0.943 1.806 -0.936
C 0.041 1.172 -1.925
O 0.680 0.780 -3.064
C -1.243 0.747 -1.646
O -1.810 0.875 -0.504
H -1.039 -2.284 1.448
H 0.665 -2.637 1.167
H -0.005 -2.768 2.795
H -0.392 -0.316 2.856
H 1.307 -0.644 2.553
H 0.524 2.719 -0.517
H 1.909 2.014 -1.387
H 0.146 0.117 -3.513
H -1.761 0.192 -2.439
H -0.878 0.249 0.378

Product (Å), -1.0 kcal/mol from the start
C 0.764 -2.260 1.900
C 0.173 -0.853 1.831
C -0.429 -0.565 0.492
C -0.031 0.414 -0.303
C 0.832 1.558 -0.573
C -0.217 1.090 -1.595
O 0.240 0.498 -2.778
C -1.405 1.970 -1.789
O -1.835 2.724 -0.951
H 0.002 -3.010 1.687
H 1.563 -2.378 1.169
H 1.171 -2.464 2.888
H -0.600 -0.749 2.596
H 0.940 -0.109 2.045
H 0.616 2.495 -0.077
H 1.858 1.374 -0.862
H 0.025 -0.436 -2.753
H -1.868 1.882 -2.788
H -1.231 -1.216 0.157

Changing bonds at start, saddle and product (Å; atoms numbered as listed): O9–H19 0.97, 1.43, 4.14; C3–H19 2.30, 1.22, 1.09; C4–C6 2.51, 2.31, 1.47